Calculated relative energies of isomers, kcal/mol (electronic energies, gas phase; best shapes found; machine-learned potential, ±0.6 kcal/mol)

isomer,energy
C[C@@H](O)[C@H]1CC=CN1C,0
CC1=CN(C)CC(C)O1,0
C[C@H]1O[C@@H]2C[C@H]1N(C)C2,2
C=NC[C@H]1CC[C@@H](C)O1,2

isomer,energy
C=C/C(Cl)=C/NP,0
C/C=C(\Cl)C1NP1,6
C=CC(Cl)/C=N/P,9
PNC1CC=C1Cl,15